[R]C(CO)CO (loss of formaldehyde): calculated barriers for 28 substituents R (gas phase, electronic energies; products apart; closed-shell steps only; lowest routes found)

R = methoxymethyl: COCC(CO)CO → C=O.COCCCO

| R | barrier (eV) | reaction energy (eV) |
|---|---|---|
| trimethylsilyl | 3.87 ± 0.03 | 0.85 ± 0.03 |
| dimethylphosphino | 4.02 ± 0.02 | 0.81 ± 0.02 |
| dimethylamino | 4.03 ± 0.02 | 0.78 ± 0.02 |
| 4-cyanophenyl | 4.03 ± 0.04 | 0.85 ± 0.04 |
| formyl | 4.05 ± 0.01 | 0.79 ± 0.01 |
| cyclopropyl | 4.05 ± 0.01 | 0.90 ± 0.01 |
| benzyl | 4.06 ± 0.02 | 0.91 ± 0.02 |
| tert-butyl | 4.06 ± 0.02 | 0.82 ± 0.02 |
| propynyl | 4.08 ± 0.02 | 0.85 ± 0.01 |
| 4-chlorophenyl | 4.09 ± 0.04 | 0.84 ± 0.04 |
| phenyl | 4.09 ± 0.02 | 0.84 ± 0.02 |
| allyl | 4.11 ± 0.01 | 0.90 ± 0.01 |
| 4-pyridyl | 4.11 ± 0.04 | 0.85 ± 0.03 |
| cyclobutyl | 4.11 ± 0.02 | 0.93 ± 0.02 |
| 4-fluorophenyl | 4.11 ± 0.04 | 0.84 ± 0.04 |
| methyl | 4.13 ± 0.01 | 0.92 ± 0.01 |
| methoxymethyl | 4.13 ± 0.01 | 0.90 ± 0.01 |
| hydroxymethyl | 4.14 ± 0.01 | 0.88 ± 0.01 |
| oxiranyl | 4.14 ± 0.01 | 0.84 ± 0.01 |
| cyanomethyl | 4.15 ± 0.03 | 0.82 ± 0.02 |
| methylthio | 4.17 ± 0.02 | 0.83 ± 0.02 |
| carbamoyl | 4.19 ± 0.02 | 0.91 ± 0.02 |
| 2-furyl | 4.21 ± 0.02 | 0.89 ± 0.02 |
| isopropenyl | 4.22 ± 0.02 | 0.82 ± 0.01 |
| trifluoromethyl | 4.27 ± 0.03 | 0.81 ± 0.03 |
| hydroxy | 4.27 ± 0.01 | 1.00 ± 0.01 |
| chloro | 4.31 ± 0.02 | 0.92 ± 0.02 |
| acetyl | 4.41 ± 0.02 | 0.93 ± 0.01 |